Easiest reactions found, calculated (gas phase, electronic energies; reactants and products apart; closed-shell steps only)

reaction, reaction energy, barrier (kJ/mol)
CCN(C)N(CF)CCl>>CC[NH+](C)N([CH-]Cl)CF,262 ± 3,265 ± 3
CCN(C)N(CF)CCl>>CC[NH+](C)N([CH-]F)CCl,283 ± 3,285 ± 3
C/C=C/B([SiH2]C)/C(O)=C/Br>>C/C=C/B1O/C1=C\Br.C[SiH3],70 ± 3,218 ± 3
C/C=C/B([SiH2]C)/C(O)=C/Br>>C[SiH2]B1CC(C)O/C1=C\Br,-27 ± 3,297 ± 3
C1=NSCC1.N#CNC=C=N>>C1=NSCC1.N=C=CN=C=N,4 ± 3,177 ± 3
OC1=C(S)COC1>>O=C1COCC1=S.[H][H],128 ± 2,249 ± 2
OC1=C(S)COC1>>C=C(S)C(O)C=O,11 ± 2,252 ± 2
OC1=C(S)COC1>>O=C1COCC1S,-28 ± 2,283 ± 2
OC1=C(S)COC1>>O[C@@]12CO[C@@H]1[C@@H]2S,158 ± 2,360 ± 9
OC1=C(S)COC1>>O=C1COC=C1S.[H][H],69 ± 2,400 ± 2
C/C=N/C1C(O)=CN(N)N1C>>C/C=N/C(NC)/C(O)=C\N=N,-47 ± 3,221 ± 3
C/C=N/C1C(O)=CN(N)N1C>>C=NN(N)/C=C(O)\C=N/CC,76 ± 3,227 ± 3
C/C=N/C1C(O)=CN(N)N1C>>C/C=N/C(=N/C)C(O)/C=N/N,-69 ± 3,254 ± 3
C/C=N/C1C(O)=CN(N)N1C>>C=C/N=C\C(O)=C/N(N)NC,102 ± 3,278 ± 3
C/C=N/C1C(O)=CN(N)N1C>>C/C=N/[C-]1C(O)=C[NH+](N)N1C,175 ± 3,288 ± 3
C/C=N/C1C(O)=CN(N)N1C>>C/C=N/C1C(=O)CN(N)N1C,-29 ± 3,301 ± 3
CCN=C=C(C)C(C)N>>C=C.C[C@@H](N)[C@@H](C)C#N,-21 ± 3,160 ± 3
CCN=C=C(C)C(C)N>>CC/N=C/[C@@]1(C)N[C@H]1C,-2 ± 3,253 ± 9
CCN=C=C(C)C(C)N>>C=CN.CC#CNCC,146 ± 3,274 ± 3
CCN=C=C(C)C(C)N>>CC/N=C(C)/C(C)=C/N,-64 ± 3,297 ± 3
CCN=C=C(C)C(C)N>>CC/N=C1\N[C@@H](C)[C@H]1C,-48 ± 3,303 ± 3
CCN=C=C(C)C(C)N>>C=C.CC(=C=N)C(C)N,94 ± 3,324 ± 3
CCN=C=C(C)C(C)N>>CC=C=NCC.CC=N,82 ± 3,331 ± 3
CCN=C=C(C)C(C)N>>C.CCN=C=C(C)C=N,47 ± 3,364 ± 9
CBCN(N)CSC(C)N>>CB/C=N/CSC(C)N.N,-48 ± 3,217 ± 3
CBCN(N)CSC(C)N>>CBCN([NH3+])[CH-]SC(C)N,244 ± 3,263 ± 3
CBCN(N)CSC(C)N>>CBC/N=C/SC(C)N.N,-75 ± 3,291 ± 3
C/C=C(\C)OC(C)(C)O>>CC(C)=O.CCC(C)=O,-22 ± 2,117 ± 2
C/C=C(\C)OC(C)(C)O>>C/C=C(\C)O.CC(C)=O,26 ± 2,170 ± 2
C/C=C(\C)OC(C)(C)O>>C=C(C)O.CCC(C)=O,24 ± 2,190 ± 2
C/C=C(\C)OC(C)(C)O>>C=C(C)O/C(C)=C/C.O,74 ± 2,279 ± 2